Calculated reaction energies (electronic energies, gas phase; relative to separate molecules; from a machine-learned potential, ±3 kJ/mol)

From C=NPCC.NSC(N)=C=O

| product | reaction energy (kJ/mol) |
|---|---|
| C=NP(CC)C(N)(C=O)SN | -122 |
| CCP/N=C\C(N)(C=O)SN | -110 |
| CCPNCNSC(N)=C=O | -87 |